Computed reactions, easiest found (electronic energies, gas phase; products apart; ±0.6 kcal/mol)

reaction, reaction energy, barrier (kcal/mol)
N[C@@]1(Br)C[C@H]1OC=O >> C=CC(=N)Br.O=CO  -2.6  36.6
N[C@@]1(Br)C[C@H]1OC=O >> Br.N=C1CC1OC=O  31.6  37.1
N[C@@]1(Br)C[C@H]1OC=O >> C=C(N)C(Br)OC=O  -9.8  46.7
N[C@@]1(Br)C[C@H]1OC=O >> Br.NC1=C(OC=O)C1  47.6  49.7
N[C@@]1(Br)C[C@H]1OC=O >> O[C@@H]1N[C@@]2(Br)C[C@H]2O1  11.9  52.8
N[C@@]1(Br)C[C@H]1OC=O >> O=CN[C@@]1(Br)C[C@H]1O  -2.1  59.2
N[C@@]1(Br)C[C@H]1OC=O >> NC(Br)(C=O)CC=O  -9.6  64.0
N[C@@]1(Br)C[C@H]1OC=O >> NC1(Br)C=C1.O=CO  34.8  65.0
N[C@@]1(Br)C[C@H]1OC=O >> N[C@@]1(Br)C[C@H]1O.[C-]#[O+]  9.7  67.3